Calculated reaction energies (gas phase, no zero-point energy; ±0.8 kcal/mol)

CS(=O)/[CH:4]=C/[CH2:3]OC(CF)[CH:2]=[CH2:1]>>CS(=O)[CH:4]1C=[CH:3]OC(CF)[CH2:2][CH2:1]1
broken C3-H5; formed C1-C4, C2-H5
ΔE = -23.1 kcal/mol

C=CC(CF)OC/C=C/S([CH3:1])=[O:2]>>C=CC(CF)OC/C=C/[S+]([CH2-:1])[OH:2]
broken C1-H3; formed O2-H3
ΔE = 32.0 kcal/mol

C=CC(CF)OC/C=[CH:1]/[S:2](C)=[O:3]>>C=CC(CF)OC/C=[CH:1]/[O:3][S:2]C
broken C1-S2; formed C1-O3
ΔE = 5.8 kcal/mol